Loss of ketene, calculated (gas phase, electronic energies; products apart; closed-shell steps only; machine-learned potential, ±0.5 kcal/mol)

(barrier, reaction energy; kcal/mol)
- CC(=O)NC(F)F → C=C=O.NC(F)F: 79.2, 36.1
- C=C(O)OC(F)ONCC → C=C=O.CCNOC(O)F: 49.0, 9.8
- C=C(O)C1(N)C=CO1 → C=C=O.NC1=CCO1: 58.1, 18.4
- CC(=O)C(=C=O)C(=O)O → C=C=O.O=C=C=C(O)O: 61.2, 61.8